Calculated relative energies of isomers, kcal/mol (gas phase, no zero-point energy; best shapes found; machine-learned potential)

| isomer | energy |
|---|---|
| FCc1ccsc1S | 0 |
| FCC1=CCSC1=S | 4 ± 1 |
| C=C1C(=S)SCC1F | 7 ± 1 |
| FCC1=C([S-])[S+]=CC1 | 42 ± 2 |
| FCc1cc[sH+]c1[S-] | 46 ± 1 |